Calculated reactions (gas phase, no zero-point energy; relative to separate molecules; closed-shell steps only; machine-learned potential)

product, barrier (kJ/mol)

CC1=CNOP(=N[S-])=[O+]1.NC1=CNN1
CC1=CNOP(=N[S-])(N2NC=C2[NH3+])O1	288 ± 9  (addition)

---

CC1(C)C=N1.FC1([SiH3])CC1
CC(C)=NC[SiH2]C1(F)CC1	188 ± 3
CC1(C)C(C2(F)CC2)N1[SiH3]	221 ± 3

---

FC(=S)N1OC=C2ON=C21
[O-]c1co[n+]2c(F)snc12	37 ± 9  (shift of a group)
O=CC(=O)c1nsc(F)n1	66 ± 9

---

C=COC(=O)C(C)CC
C#C.CCC(C)C(=O)O	256 ± 2  (loss of acetylene)
C=CO.CCC(C)=C=O	303 ± 2
CC[C@@]1(C)C(=O)O[C@@H]1C	399 ± 2
C=CCCC(C)C(=O)O	426 ± 2
CC1CCCCOC1=O	487 ± 2

---

C=C(CS)[N+]1(C)[BH2-]C1
CC1([N+]2(C)[BH2-]C2)CS1	183 ± 2

---

C=CC(CCC)/N=C/Cl
C/C=C/CCC.N#CCl	214 ± 3
C/C=C/N=C/Cl.C=CC	238 ± 3  (loss of propene)
CCC[C@@H]1[C@H]2C[C@H](Cl)N12	262 ± 9
CCCC1=NC(Cl)CC1	282 ± 3
C#C.CCC/C=N/CCl	298 ± 3  (loss of acetylene)
C/C=C(CCC)/N=C/Cl	339 ± 3  ([1,3] hydrogen shift)

---

C/N=C(/N)C(C)CN
CNC(=N)C(C)CN	192 ± 2  ([1,3] hydrogen shift)

---

C/C(C#N)=N\O.C=C(N)P(C)C
C/C(=N\O)C(=N)CC(=N)P(C)C	134 ± 4  (addition)
C=C(NC(=N)/C(C)=N/O)P(C)C	204 ± 4  (addition)
CC1=C=NCC(N)(P(C)C)N1O	212 ± 4  ([4+2] cycloaddition)